Isomers by computed energy, eV (gas phase, no zero-point energy; best shapes found; ±0.018 eV)

O=C1N=CCCO1 < O=N/C=C1\CCO1 < C1=NOC12CCO2
0.00, 3.25, 3.36

---

C=C1C=C(C)C(=O)C1 < C=C1CC(=O)[C@@H]2C[C@H]12 < C[C@@]12CC(=O)[C@H]3[C@@H]1[C@H]32
0.00, 0.71, 1.42